Isomers by computed energy, kcal/mol (gas phase, no zero-point energy; best shapes found; ±0.7 kcal/mol)

| isomer | energy |
|---|---|
| CC(=O)C(Cl)OCCl | 0.0 |
| C[C@@]1(O)[C@@H](Cl)O[C@H]1Cl | 7.2 |
| C=C(O)C(Cl)OCCl | 8.8 |
| O/C(=C/OCCl)CCl | 12.3 |
| O[C@]1(Cl)C[C@H]1OCCl | 22.4 |

| isomer | energy |
|---|---|
| CSC1SCC(=N)C1(C)C | 0.0 |
| CSC(=S)C(C)(C)C(C)=N | 5.1 |
| C=C(N)C(C)(C)C(=S)SC | 11.5 |
| C=[S+][C-](S)C(C)(C)C(C)=N | 47.1 |

| isomer | energy |
|---|---|
| CC(C)(C)C/C(F)=C/C(O)O | 0.0 |
| CCC(C)(C)/C(F)=C/C(O)O | 1.3 |
| CCC(C)(C)[C@H](F)[C@@H]1O[C@@H]1O | 13.8 |

| isomer | energy |
|---|---|
| N[C@H](C(O)=S)[C@]1(N)CCCS1 | 0.0 |
| N/C(CCCS)=C(\N)C(O)=S | 6.1 |
| N/C(=C(\O)S)C1(N)CCCS1 | 14.3 |